Calculated relative energies of isomers, kcal/mol (gas phase, no zero-point energy; best shapes found)

C[Si@H](Cl)[C@@H](F)C[C@@H](O)Cl  0.0
C[SiH2]O[C@@H](Cl)C[C@H](F)Cl  13.3 ± 0.6
C[SiH2][C@@](F)(Cl)C[C@@H](O)Cl  38.9 ± 0.6

C[N+]1=C(C[O-])C(N)SC1  0.0
CN1CSC=C1CON  2.6 ± 0.6
CN1CSCC12CON2  7.5 ± 0.6
CN(C)/C(C=S)=C/ON  17.5 ± 0.6
C[N+]1=CSC[C-]1CON  28.9 ± 0.6

C/C=C/C(S)=C/ONC  0.0
CCC1S/C1=C\ONC  9.5 ± 0.6
CCC1[S+]=C1CO[N-]C  51.8 ± 2.1

CCCC/C=C\C(O)=N/C  0.0
C[C@@H]1CCC=C[C@H](O)N1C  3.1 ± 0.7
C=CCC/C=C\C(O)NC  18.1 ± 0.7
C[C-]1CCC=CC(O)[NH+]1C  65.1 ± 0.7